Loss of methanol, calculated reaction energy and barrier (electronic energies, gas phase; products apart, ions in contact; closed-shell steps only; machine-learned potential)

reaction energy, barrier in eV
- COC(=O)C(C)N=N → CC(=C=O)N=N.CO: 1.60 ± 0.02, 3.22 ± 0.02
- C=C(OC)C(C)(C)/N=C/CO → C#CC(C)(C)/N=C/CO.CO: 1.62 ± 0.03, 3.58 ± 0.03
- COCCC(C)[SiH2]C → C=CC(C)[SiH2]C.CO: 0.65 ± 0.02, 3.09 ± 0.02
- CCC(F)(OC)C(C)(C)Cl → C/C=C(/F)C(C)(C)Cl.CO: 1.15 ± 0.03, 3.33 ± 0.03
- COC1(O)CN[SiH2]C1 → CO.OC1=CN[SiH2]C1: 0.97 ± 0.02, 3.06 ± 0.02
- CCO/C(C)=C(/CBr)OC → CCOC(C)=C=CBr.CO: 1.13 ± 0.03, 3.19 ± 0.03
- CO/C([O-])=C/c1ccc(F)cc1 → CO.[O-]C#Cc1ccc(F)cc1: 1.04 ± 0.04, 2.14 ± 0.04
- CON/C=C(\C)N → C=C(N)C=N.CO: -1.00 ± 0.02, 1.35 ± 0.02
- COC(=O)/C(=C\N)[SiH2]O → CO.[NH2+]=CC(=C=O)[SiH2][O-]: 3.09 ± 0.03, 2.62 ± 0.03
- COC[C@@H](F)[C@H](C)O → C=C(F)C(C)O.CO: 0.73 ± 0.02, 3.34 ± 0.03
- COC(=O)C(CO)OP(=O)(O)O → CO.O=C1OP(=O)(O)OC1CO: 0.91 ± 0.04, 1.99 ± 0.04
- CNCC(=O)CNOC → CNC1NCC1=O.CO: -0.41 ± 0.03, 3.08 ± 0.09